Calculated reactions, lowest barriers found (gas phase, no zero-point energy; reactants and products apart)

Reactions of C=CP(C)CC1=C(CC)C1

| product | barrier (kcal/mol) | reaction energy (kcal/mol) |
|---|---|---|
| C=C1CC1(CC)C/C=P\C | 26 ± 1 | -8 ± 1 |
| C=C1CC1CC.C=CP=C | 43 ± 1 | 18 ± 1 |

* * *

Reactions of CC=C=C=CC(C)CN

| product | barrier (kcal/mol) | reaction energy (kcal/mol) |
|---|---|---|
| C[C@@H]1C#C[CH-][C@H](C)C[NH2+]1 | 54 ± 1 | 48 ± 1 |
| CC=C=C[C@@H]1NC[C@H]1C | 61 ± 1 | 1 ± 1 |
| C=CC#CCC(C)CN | 65 ± 1 | -8 ± 1 |

* * *

Reactions of C=NC1=CB1.CCC#CNC

| product | barrier (kcal/mol) | reaction energy (kcal/mol) |
|---|---|---|
| CCC(=C=[NH+]C)C/N=C1[BH-]=C/1 | 17 ± 1 | 15 ± 1 |
| CCC(=C=NC)CNC1=CB1 | 20 ± 1 | -43 ± 1 |
| C=[BH-]C#[N+]CN(C)C#CCC | 28 ± 1 | -19 ± 1 |

* * *

Reactions of CC(=S)[C@@]12C[C@@]1(S)N2

| product | barrier (kcal/mol) | reaction energy (kcal/mol) |
|---|---|---|
| C/C(S)=C1/CC(=S)N1 | 11 ± 1 | -40 ± 1 |
| C=C(C(=N)S)C(C)=S | 30 ± 2 | -37 ± 1 |
| C/C([S-])=C1/CC(=S)[NH2+]1 | 36 ± 1 | 8 ± 1 |
| C=C(S)[C@@]12C[C@@]1(S)N2 | 59 ± 1 | 8 ± 1 |